Substituent effects on [R]N1C(=O)CC(=O)NC1=O, calculated (electronic energies, gas phase; closed-shell steps only; lowest routes found; ±0.8 kcal/mol)

R = cyanomethyl: N#CCN1C(=O)CC(=O)NC1=O → N#CCN(C(=N)O)C(=O)C=C=O

barrier, kcal/mol
CS(=O)(=O)N1C(=O)CC(=O)NC1=O → CS(=O)(=O)N(C(=N)O)C(=O)C=C=O: 82.1
O=C1CC(=O)N(B(O)O)C(=O)N1 → N=C(O)N(B(O)O)C(=O)C=C=O: 85.7
C=CN1C(=O)CC(=O)NC1=O → C=CN(C(=N)O)C(=O)C=C=O: 85.8
C[Si](C)(C)N1C(=O)CC(=O)NC1=O → C[Si](C)(C)N(C(=N)O)C(=O)C=C=O: 85.8
O=C1CC(=O)N(C(F)F)C(=O)N1 → N=C(O)N(C(=O)C=C=O)C(F)F: 86.9
O=C1CC(=O)N(c2cccs2)C(=O)N1 → N=C(O)N(C(=O)C=C=O)c1cccs1: 87.8
CC(C)N1C(=O)CC(=O)NC1=O → CC(C)N(C(=N)O)C(=O)C=C=O: 88.6
N#CCN1C(=O)CC(=O)NC1=O → N#CCN(C(=N)O)C(=O)C=C=O: 89.3
CN1C(=O)CC(=O)NC1=O → CN(C(=N)O)C(=O)C=C=O: 89.8
CCN1C(=O)CC(=O)NC1=O → CCN(C(=N)O)C(=O)C=C=O: 90.3
O=C1CC(=O)NC(=O)N1 → N=C(O)NC(=O)C=C=O: 91.3